Easiest reactions found, calculated (gas phase, electronic energies; relative to separate molecules; products apart, ions in contact; machine-learned potential)

**O[C@H]1NCS[C@@H](N=S)S1**
1. O=CNCSC(S)N=S; reaction energy -4 ± 2 kcal/mol   barrier 26 ± 2 kcal/mol
2. OC(NC=S)S/C=N/S; reaction energy -18 ± 2 kcal/mol   barrier 33 ± 2 kcal/mol
3. OS/N=C/SCNC=S; reaction energy -11 ± 2 kcal/mol   barrier 34 ± 2 kcal/mol
4. OC1NCS/C=N/SS1; reaction energy -9 ± 2 kcal/mol   barrier 35 ± 2 kcal/mol  ([1,3] shift of a group)
5. C1N[C@@H]2OSN[C@H](S1)S2; reaction energy -14 ± 2 kcal/mol   barrier 51 ± 2 kcal/mol

---

**B1C=N1.C/C=C(\O)P**
1. C[C@H](C(=O)P)[C@@H]1BN1; reaction energy -32 ± 1 kcal/mol   barrier 16 ± 1 kcal/mol  (addition)
2. C=NBO/C(P)=C\C; reaction energy -64 ± 1 kcal/mol   barrier 22 ± 1 kcal/mol
3. CC(C(O)=P)N1BC1; reaction energy -23 ± 1 kcal/mol   barrier 26 ± 1 kcal/mol  (addition)
4. CC(C(=O)P)N1BC1; reaction energy -28 ± 1 kcal/mol   barrier 28 ± 1 kcal/mol  (addition)
5. C=C[C@](O)(P)[C@@H]1BN1; reaction energy -18 ± 1 kcal/mol   barrier 35 ± 1 kcal/mol  (addition)
6. C/C=C(/P)OC1BN1; reaction energy -15 ± 1 kcal/mol   barrier 41 ± 1 kcal/mol  (addition)

---

**C=C(F)C(=S)Cl.CN(N)CC=O**
1. CN(CC=O)NC/C(F)=C(\S)Cl; reaction energy -13 ± 1 kcal/mol   barrier 18 ± 1 kcal/mol  (addition)
2. C/C(F)=C(/Cl)SC(=O)CN(C)N; reaction energy -31 ± 1 kcal/mol   barrier 30 ± 1 kcal/mol  (addition)
3. C/C(F)=C(\[S-])Cl.C/[N+](N)=C/C=O; reaction energy 20 ± 2 kcal/mol   barrier 35 ± 1 kcal/mol  (hydrogen transfer between molecules)
4. CN(N)/C=C\OCC(F)C(=S)Cl; reaction energy -3 ± 1 kcal/mol   barrier 47 ± 1 kcal/mol  (addition)

---

**CC=C=C(F)OCC**
1. C/C=C\C(=O)F.C=C; reaction energy -24 ± 1 kcal/mol   barrier 34 ± 1 kcal/mol  (loss of ethylene)
2. C/C=C(/CC)C(=O)F; reaction energy -51 ± 1 kcal/mol   barrier 59 ± 1 kcal/mol  ([1,3] shift of a group)
3. C=CC#COCC.F; reaction energy 18 ± 1 kcal/mol   barrier 63 ± 1 kcal/mol  (loss of hydrogen fluoride)
4. C=C.CC=C=C(O)F; reaction energy 18 ± 1 kcal/mol   barrier 64 ± 1 kcal/mol  (loss of ethylene)
5. CCC1=C(F)OCC1; reaction energy -33 ± 1 kcal/mol   barrier 87 ± 1 kcal/mol

---

**CC(N)OC1(C#N)CC=CC1**
1. CC=N.N#CC1(O)CC=CC1; reaction energy 16 ± 1 kcal/mol   barrier 45 ± 1 kcal/mol
2. C[C@H]1N[C@H]2CC[C@](C#N)(C2)O1; reaction energy -10 ± 1 kcal/mol   barrier 62 ± 1 kcal/mol
3. CC1NC(=N)C2(CC=CC2)O1; reaction energy -9 ± 1 kcal/mol   barrier 65 ± 1 kcal/mol
4. C=COC1(C#N)CC=CC1.N; reaction energy 21 ± 1 kcal/mol   barrier 78 ± 1 kcal/mol  (loss of ammonia)
5. C[C@]1(N)O[C@]2(C#N)CC[C@H]1C2; reaction energy -17 ± 1 kcal/mol   barrier 99 ± 1 kcal/mol

---

**CC(N)Cl.N#COC(=N)F**
1. CC(Cl)NC(=N)OC(=N)F; reaction energy -31 ± 1 kcal/mol   barrier 36 ± 1 kcal/mol  (addition)

---

**C/N=C(\C(F)=C(\O)Cl)C(C)C**
1. C=N/C(=C(/F)C(O)Cl)C(C)C; reaction energy -4 ± 1 kcal/mol   barrier 39 ± 1 kcal/mol  ([1,5] hydrogen shift)
2. C/N=C(\C(F)=C=O)C(C)C.Cl; reaction energy 18 ± 1 kcal/mol   barrier 58 ± 1 kcal/mol  (loss of hydrogen chloride)

---

**CC(=O)CC(=N)/C=C(\C)CF**
1. C/C(=C\C#N)CF.C=C(C)O; reaction energy 14 ± 1 kcal/mol   barrier 41 ± 1 kcal/mol
2. C=C1CC(=N)[C@H]([C@@H](C)CF)O1; reaction energy 4 ± 1 kcal/mol   barrier 61 ± 1 kcal/mol
3. CC(=O)CC(N)=C=C(C)CF; reaction energy 15 ± 1 kcal/mol   barrier 67 ± 1 kcal/mol  ([1,3] hydrogen shift)
4. C=C=O.CC(=N)/C=C(\C)CF; reaction energy 27 ± 1 kcal/mol   barrier 92 ± 1 kcal/mol  (loss of ketene)